Calculated reactions, lowest barriers found (electronic energies, gas phase; relative to separate molecules; products apart, ions in contact)

{
  "reactant": "C=CN(C)O[C@@]1(OO)N[C@@H]1C",
  "reactions_kcal_mol": [
    {
      "product": "C=CN(C)OC(=O)/[NH+]=C/C.[OH-]",
      "barrier": 27.2,
      "reaction_energy": -10.2,
      "error": 2.2,
      "type": "loss of hydroxide"
    }
  ]
}

{
  "reactant": "CSCN(C)C(S)CO",
  "reactions_kcal_mol": [
    {
      "product": "CSC[NH+](C)C([S-])CO",
      "barrier": 29.3,
      "reaction_energy": 9.7,
      "error": 0.6,
      "type": "[1,3] hydrogen shift"
    },
    {
      "product": "C=[N+](C)C(S)CO.C[S-]",
      "barrier": 42.9,
      "reaction_energy": 39.0,
      "error": 0.7,
      "type": "dissociation"
    },
    {
      "product": "C=C(S)N(C)CSC.O",
      "barrier": 67.4,
      "reaction_energy": 8.0,
      "error": 0.6,
      "type": "loss of water"
    },
    {
      "product": "CSCN(C)C(=S)CO.[H][H]",
      "barrier": 77.8,
      "reaction_energy": 13.7,
      "error": 0.6,
      "type": "loss of hydrogen"
    },
    {
      "product": "C=O.CSCN(C)CS",
      "barrier": 88.7,
      "reaction_energy": 17.6,
      "error": 0.6,
      "type": "loss of formaldehyde"
    }
  ]
}

{
  "reactant": "CC#C[C@@H](C=O)[C@@](C)(N)O",
  "reactions_kcal_mol": [
    {
      "product": "CC#CC(C=O)C(C)=O.N",
      "barrier": 40.4,
      "reaction_energy": 11.8,
      "error": 0.7,
      "type": "loss of ammonia"
    },
    {
      "product": "CC#CC(C=O)C(C)=N.O",
      "barrier": 58.1,
      "reaction_energy": 14.3,
      "error": 0.7,
      "type": "loss of water"
    }
  ]
}

{
  "reactant": "C#CC(O)F.CPC1=C2[CH-][NH+]21",
  "reactions_kcal_mol": [
    {
      "product": "CPC12C(C(O)F)=CC3[C-]1[NH+]32",
      "barrier": -0.1,
      "reaction_energy": -79.4,
      "error": 0.8,
      "type": "cycloaddition"
    }
  ]
}

{
  "reactant": "CC1=C=NCNC1O",
  "reactions_kcal_mol": [
    {
      "product": "C/C(C#N)=C/O.C=N",
      "barrier": 10.1,
      "reaction_energy": -22.4,
      "error": 0.6,
      "type": "retro-[4+2] cycloaddition"
    },
    {
      "product": "CC#CNCNC=O",
      "barrier": 24.1,
      "reaction_energy": -22.6,
      "error": 0.6
    },
    {
      "product": "C=NC#CC.N=CO",
      "barrier": 29.9,
      "reaction_energy": 7.8,
      "error": 0.6,
      "type": "retro-[4+2] cycloaddition"
    },
    {
      "product": "CC(=C=NCN)C=O",
      "barrier": 37.9,
      "reaction_energy": -26.9,
      "error": 0.6
    },
    {
      "product": "C=NC(O)C(C)=C=N",
      "barrier": 45.1,
      "reaction_energy": -13.3,
      "error": 0.6
    }
  ]
}

{
  "reactant": "C#CC1=NC(=N)NO1.COC1=C(N)OO1",
  "reactions_kcal_mol": [
    {
      "product": "C=C(c1nc(=N)[nH]o1)C1(OC)OOC1=N",
      "barrier": 24.1,
      "reaction_energy": -60.3,
      "error": 1.1,
      "type": "addition"
    }
  ]
}

{
  "reactant": "NC#CC(=O)/C=C\\N",
  "reactions_kcal_mol": [
    {
      "product": "N=C/C=C(\\O)C#CN",
      "barrier": 9.8,
      "reaction_energy": 7.2,
      "error": 0.6,
      "type": "[1,5] hydrogen shift"
    },
    {
      "product": "N=C=C=C(O)/C=C\\N",
      "barrier": 44.2,
      "reaction_energy": 8.4,
      "error": 0.6,
      "type": "[1,5] hydrogen shift"
    }
  ]
}

{
  "reactant": "CC#CC#C/N=C1/CC1O",
  "reactions_kcal_mol": [
    {
      "product": "C=C1N=C=C(C#CC)C1O",
      "barrier": 34.3,
      "reaction_energy": 4.1,
      "error": 2.1,
      "type": "[1,5] shift of a group"
    }
  ]
}